[R]CC(=O)OC=C (loss of acetaldehyde): calculated barriers against R (gas phase, no zero-point energy; closed-shell steps only; lowest routes found; ±0.5 kcal/mol)

R = phenyl: C=COC(=O)Cc1ccccc1 → CC=O.O=C=Cc1ccccc1

barrier, kcal/mol
C=COC(=O)CC(=O)O → CC=O.O=C=CC(=O)O: 55
C=COC(=O)CC(=O)OC → CC=O.COC(=O)C=C=O: 56
C=COC(=O)CC#N → CC=O.N#CC=C=O: 57
C=COC(=O)CC(C)=O → CC(=O)C=C=O.CC=O: 59
C=COC(=O)CS(C)=O → CC=O.CS(=O)C=C=O: 59
C=COC(=O)CC(N)=O → CC=O.NC(=O)C=C=O: 60
C=COC(=O)C[SiH3] → CC=O.O=C=C[SiH3]: 60
C=COC(=O)CC=O → CC=O.O=C=CC=O: 60
C=COC(=O)CP(C)C → CC=O.CP(C)C=C=O: 60
C=COC(=O)Cc1cccs1 → CC=O.O=C=Cc1cccs1: 60
C=COC(=O)CS(C)(=O)=O → CC=O.CS(=O)(=O)C=C=O: 61
C=COC(=O)CC(F)(F)F → CC=O.O=C=CC(F)(F)F: 63
C=COC(=O)CS → CC=O.O=C=CS: 63
C#CCC(=O)OC=C → C#CC=C=O.CC=O: 64
C=COC(=O)CCCl → CC=O.O=C=CCCl: 64
C=COC(=O)CC#CC → CC#CC=C=O.CC=O: 64
C=COC(=O)Cc1ccc(C#N)cc1 → CC=O.N#Cc1ccc(C=C=O)cc1: 64
C=COC(=O)CC(F)F → CC=O.O=C=CC(F)F: 64
C=COC(=O)CC(=C)C → C=C(C)C=C=O.CC=O: 64
C=CCC(=O)OC=C → C=CC=C=O.CC=O: 64
C=COC(=O)CCF → CC=O.O=C=CCF: 65
C=COC(=O)Cc1ccc(Cl)cc1 → CC=O.O=C=Cc1ccc(Cl)cc1: 65
C=COC(=O)CC1CCC1 → CC=O.O=C=CC1CCC1: 65
C=COC(=O)CNC(C)=O → CC(=O)NC=C=O.CC=O: 65
C=COC(=O)CC(C)(C)C → CC(C)(C)C=C=O.CC=O: 65
C=COC(=O)CCOC → CC=O.COCC=C=O: 66
C=COC(=O)CC1CO1 → CC=O.O=C=CC1CO1: 66
C=COC(C)=O → C=C=O.CC=O: 66
C=COC(=O)Cc1ccccc1 → CC=O.O=C=Cc1ccccc1: 66
C=COC(=O)CCC(=O)O → CC=O.O=C=CCC(=O)O: 66
C=COC(=O)COC(F)(F)F → CC=O.O=C=COC(F)(F)F: 66
C=COC(=O)CC → CC=C=O.CC=O: 66
C#CCCC(=O)OC=C → C#CCC=C=O.CC=O: 66
C=COC(=O)CCC(C)=O → CC(=O)CC=C=O.CC=O: 66
C=COC(=O)CCC#N → CC=O.N#CCC=C=O: 66
C=COC(=O)CC1CC1 → CC=O.O=C=CC1CC1: 66
C=COC(=O)COC(C)=O → CC(=O)OC=C=O.CC=O: 66
C=COC(=O)CN(C)C → CC=O.CN(C)C=C=O: 67
C=COC(=O)COC → CC=O.COC=C=O: 67
C=COC(=O)CCC → CC=O.CCC=C=O: 67
C=COC(=O)CCCO → CC=O.O=C=CCCO: 67
C=COC(=O)CBr → CC=O.O=C=CBr: 67
C=COC(=O)CN → CC=O.NC=C=O: 67
C=CCCC(=O)OC=C → C=CCC=C=O.CC=O: 68
C=COC(=O)CC(C)C → CC(C)C=C=O.CC=O: 69